Calculated reaction energies (electronic energies, gas phase; closed-shell steps only; ±3 kJ/mol)

{
 "reactant": "C=C1OCSCC1CNC",
 "reactions_kj_mol": [
  {
   "product": "C=NC[C@H]1CSCO[C@H]1C",
   "reaction_energy": -26
  },
  {
   "product": "C=C(CNC)C(=C)OCS",
   "reaction_energy": 68
  },
  {
   "product": "CN1C[C@H]2CSCO[C@@]21C",
   "reaction_energy": 47
  },
  {
   "product": "C=C=C(CNC)CSCO",
   "reaction_energy": 107
  }
 ]
}